Calculated reactions, lowest barriers found (gas phase, electronic energies; reactants and products apart; closed-shell steps only)

CO/C(=C/F)C(N)N
1. C=[O+][C-](CF)C(N)N; Ea = 58.9 ± 0.6 kcal/mol; reaction energy +43.3 ± 0.6 kcal/mol
2. CO/C(C=N)=C/F.N; Ea = 63.0 ± 0.6 kcal/mol; reaction energy +14.2 ± 0.6 kcal/mol
3. CO/C=C/F.N=CN; Ea = 68.3 ± 0.6 kcal/mol; reaction energy +12.3 ± 0.6 kcal/mol
4. COC(CF)=C(N)N; Ea = 82.0 ± 0.6 kcal/mol; reaction energy -9.1 ± 0.6 kcal/mol
5. CO.NC(N)=C=CF; Ea = 92.4 ± 0.6 kcal/mol; reaction energy +23.2 ± 0.6 kcal/mol
6. CO/C=C(/F)C(N)N; Ea = 103.0 ± 0.6 kcal/mol; reaction energy +1.0 ± 0.6 kcal/mol
C#CCCCS.O=CC1(Br)NN1
1. OC(C=C=CCCS)C1(Br)NN1; Ea = 27.6 ± 0.8 kcal/mol; reaction energy -20.2 ± 0.8 kcal/mol
2. C=C(CCCS)N1NC1(Br)C=O; Ea = 65.7 ± 1.0 kcal/mol; reaction energy -34.9 ± 0.8 kcal/mol
C/N=C1/CC(F)CNO1
1. C/N=C1/CC(F)C[NH+]1[O-]; Ea = 43.2 ± 0.7 kcal/mol; reaction energy +23.7 ± 0.6 kcal/mol
2. CN1NCC(F)CC1=O; Ea = 43.6 ± 2.1 kcal/mol; reaction energy -33.1 ± 0.6 kcal/mol
3. CNC(=O)CC(F)C=N; Ea = 43.7 ± 2.1 kcal/mol; reaction energy -44.6 ± 0.6 kcal/mol
4. C/N=C1/C=CCNO1.F; Ea = 61.6 ± 0.6 kcal/mol; reaction energy +11.0 ± 0.6 kcal/mol
5. C/N=C1/CC=CNO1.F; Ea = 65.6 ± 0.6 kcal/mol; reaction energy +12.5 ± 0.6 kcal/mol
6. CN[C@]12C[C@@H](F)CN1O2; Ea = 79.4 ± 0.7 kcal/mol; reaction energy +5.2 ± 0.6 kcal/mol
CSN1C=NOC1
1. C1=NCON1.C=S; Ea = 45.4 ± 0.5 kcal/mol; reaction energy +22.9 ± 0.5 kcal/mol
2. C1=NOCN1.C=S; Ea = 61.2 ± 0.5 kcal/mol; reaction energy +18.5 ± 0.5 kcal/mol
3. CSN1[C]NOC1; Ea = 62.8 ± 0.5 kcal/mol; reaction energy +27.1 ± 0.5 kcal/mol
4. CS[N+]1=CON[CH-]1; Ea = 75.0 ± 0.5 kcal/mol; reaction energy +57.3 ± 0.5 kcal/mol
CCCSCOC(C)CN
1. C=CCN.CCCSCO; Ea = 65.9 ± 0.7 kcal/mol; reaction energy +16.3 ± 0.7 kcal/mol
2. [CH2-][S+](CCC)OC(C)CN; Ea = 69.8 ± 0.7 kcal/mol; reaction energy +36.9 ± 0.7 kcal/mol
C=CNC(C)(CC)CO
1. C/C=N/C(C)(CC)CO; Ea = 50.1 ± 0.7 kcal/mol; reaction energy -6.3 ± 0.6 kcal/mol
2. C=C[NH2+]C(C)([CH-]O)CC; Ea = 76.0 ± 0.6 kcal/mol; reaction energy +74.5 ± 0.7 kcal/mol
3. C=CNC(C)CC.C=O; Ea = 94.3 ± 0.6 kcal/mol; reaction energy +20.3 ± 0.6 kcal/mol
4. C=C/N=C(\C)CO.CC; Ea = 96.3 ± 0.6 kcal/mol; reaction energy +14.1 ± 0.6 kcal/mol